Calculated reactions, lowest barriers found (electronic energies, gas phase; relative to separate molecules; products apart, ions in contact; closed-shell steps only)

{
 "reactant": "C=NC(C)=S.COC1(S)NO1",
 "reactions_kj_mol": [
  {
   "product": "C=NC(C)=S=O.COC(=N)S",
   "barrier": 82,
   "reaction_energy": -176,
   "error": 3
  },
  {
   "product": "C/N=C(/C)SSC1(OC)NO1",
   "barrier": 151,
   "reaction_energy": -105,
   "error": 3,
   "type": "addition"
  }
 ]
}

---

{
 "reactant": "CN1OC1C=N.FC1=C2SC2C1",
 "reactions_kj_mol": [
  {
   "product": "CN1[C@@H](C=N)O[C@@]2(F)C[C@H]3S[C@@]312",
   "barrier": 112,
   "reaction_energy": -399,
   "error": 9
  }
 ]
}

---

{
 "reactant": "C[C@@H](F)[C@@H](O)C(=O)F",
 "reactions_kj_mol": [
  {
   "product": "CC(F)C=O.F.[C-]#[O+]",
   "barrier": 206,
   "reaction_energy": 93,
   "error": 2
  },
  {
   "product": "C/C=C(\\O)C(=O)F.F",
   "barrier": 246,
   "reaction_energy": 21,
   "error": 2,
   "type": "loss of hydrogen fluoride"
  },
  {
   "product": "C=CC(O)C(=O)F.F",
   "barrier": 270,
   "reaction_energy": 69,
   "error": 2,
   "type": "loss of hydrogen fluoride"
  },
  {
   "product": "CC(F)C(O)=C=O.F",
   "barrier": 295,
   "reaction_energy": 157,
   "error": 2,
   "type": "loss of hydrogen fluoride"
  },
  {
   "product": "CC(F)/C(O)=C(\\O)F",
   "barrier": 333,
   "reaction_energy": 95,
   "error": 2,
   "type": "[1,3] hydrogen shift"
  }
 ]
}

---

{
 "reactant": "NC/C=C(/CO)ON",
 "reactions_kj_mol": [
  {
   "product": "NCCC1(ON)CO1",
   "barrier": 246,
   "reaction_energy": 23,
   "error": 2
  },
  {
   "product": "NO[C@@H](CO)[C@H]1CN1",
   "barrier": 351,
   "reaction_energy": 40,
   "error": 2
  }
 ]
}

---

{
 "reactant": "C=C[C@@H]1N=C[C@]1(C)C(=O)F",
 "reactions_kj_mol": [
  {
   "product": "C=C/C=N/C=C(/C)C(=O)F",
   "barrier": 94,
   "reaction_energy": -49,
   "error": 3,
   "type": "ring opening"
  },
  {
   "product": "C=C/C=N\\C=C(/C)C(=O)F",
   "barrier": 169,
   "reaction_energy": -56,
   "error": 3,
   "type": "ring opening"
  },
  {
   "product": "C#C.CC1(C(=O)F)C=NC1",
   "barrier": 310,
   "reaction_energy": 170,
   "error": 3,
   "type": "loss of acetylene"
  }
 ]
}

---

{
 "reactant": "NC(=O)C1=CS1.NCCCCl",
 "reactions_kj_mol": [
  {
   "product": "NC(=O)/C([S-])=C\\[NH2+]CCCCl",
   "barrier": 13,
   "reaction_energy": -182,
   "error": 3
  },
  {
   "product": "NC[C@@H](CCl)[C@H](C=S)C(N)=O",
   "barrier": 91,
   "reaction_energy": -221,
   "error": 3
  },
  {
   "product": "NC(=O)C#C[S-].[NH3+]CCCCl",
   "barrier": 102,
   "reaction_energy": -148,
   "error": 9
  }
 ]
}

---

{
 "reactant": "BC=C=CC=C",
 "reactions_kj_mol": [
  {
   "product": "BC/C=C\\C#C",
   "barrier": 129,
   "reaction_energy": 26,
   "error": 2,
   "type": "[1,5] shift of a group"
  },
  {
   "product": "B/C=C1/C=CC1",
   "barrier": 148,
   "reaction_energy": -10,
   "error": 2,
   "type": "ring closure (ring of 4)"
  },
  {
   "product": "BC#C/C=C\\C",
   "barrier": 189,
   "reaction_energy": -27,
   "error": 2,
   "type": "[1,5] hydrogen shift"
  },
  {
   "product": "C/C=C\\C1=CB1",
   "barrier": 201,
   "reaction_energy": -58,
   "error": 2
  }
 ]
}

---

{
 "reactant": "FC1=CSCC1",
 "reactions_kj_mol": [
  {
   "product": "FC1(C=S)CC1",
   "barrier": 262,
   "reaction_energy": 90,
   "error": 9,
   "type": "[1,3] shift of a group"
  },
  {
   "product": "FC1[C]SCC1",
   "barrier": 265,
   "reaction_energy": 167,
   "error": 2,
   "type": "[1,2] hydrogen shift"
  },
  {
   "product": "C/C=C(/F)C=S",
   "barrier": 311,
   "reaction_energy": 53,
   "error": 2
  }
 ]
}

---

{
 "reactant": "C=C(C(C)F)C(C)(C)C(C)C",
 "reactions_kj_mol": [
  {
   "product": "C=CC.CC(C)=C(C)C(C)F",
   "barrier": 242,
   "reaction_energy": 83,
   "error": 3,
   "type": "loss of propene"
  }
 ]
}

---

{
 "reactant": "CN1CC1=O.OC(O)C1NN1",
 "reactions_kj_mol": [
  {
   "product": "CN(C)C(=O)N1NC1C(O)O",
   "barrier": 189,
   "reaction_energy": -224,
   "error": 3
  }
 ]
}

---

{
 "reactant": "CC1=CC(C)/C1=C\\[SiH3]",
 "reactions_kj_mol": [
  {
   "product": "C/C=C/C(C)=C=C[SiH3]",
   "barrier": 162,
   "reaction_energy": 15,
   "error": 2,
   "type": "ring opening"
  },
  {
   "product": "CC1=C(C[SiH3])[C@@H]2C[C@H]12",
   "barrier": 343,
   "reaction_energy": 82,
   "error": 9
  },
  {
   "product": "CC1=CC(C)=C1C[SiH3]",
   "barrier": 367,
   "reaction_energy": 137,
   "error": 2,
   "type": "[1,3] hydrogen shift"
  }
 ]
}

---

{
 "reactant": "C=CSC(C)(C)OC#N",
 "reactions_kj_mol": [
  {
   "product": "C=CSC(=C)C.N=C=O",
   "barrier": 108,
   "reaction_energy": -19,
   "error": 3,
   "type": "loss of isocyanic acid"
  },
  {
   "product": "C=CSC(C)(C)N=C=O",
   "barrier": 111,
   "reaction_energy": -96,
   "error": 3,
   "type": "[1,3] shift of a group"
  },
  {
   "product": "C=C(C)OC#N.CC=S",
   "barrier": 218,
   "reaction_energy": 91,
   "error": 3
  },
  {
   "product": "CC1(C)O/C1=N/CC=S",
   "barrier": 279,
   "reaction_energy": 70,
   "error": 3
  }
 ]
}